Calculated reactions and barriers (gas phase, no zero-point energy; reactants and products apart; machine-learned potential, ±3 kJ/mol)

CC(=[O:1])[O:2][C:3](C)=O.[FH:4] → CC([OH:1])=[O:2].C[C:3](=O)[F:4] (exchange): broken O2–C3, F4–H5; formed O1–H5, C3–F4; Ea = 55 kJ/mol, ΔE -27 kJ/mol

CC(=O)O[C:1](C)=[O:2].[FH:3] → CC(=O)O[C:1](C)([OH:2])[F:3] (addition): broken F3–H4; formed C1–F3, O2–H4; Ea = 132 kJ/mol, ΔE -44 kJ/mol

C[C:1](O[C:3](C)=[O:4])=[O:2].[FH:5] → C[C@@:1]1([OH:2])O[C@:3](C)([F:5])[O:4]1 (two become one): broken F5–H6; formed C1–O4, O2–H6, C3–F5; Ea = 140 kJ/mol, ΔE 31 kJ/mol

C(=[CH2:3])[OH:4].CC(=O)O[C:1](CCO)=[O:2] → CC(=O)O[C:1](CCO)([OH:2])[CH2:3]C=[O:4] (addition): broken O4–H5; formed C1–C3, O2–H5; Ea = 82 kJ/mol, ΔE -74 kJ/mol

CC(=O)OC(=O)CC[OH:1].O[CH:3]=[CH2:2] → CC(=O)OC(=O)CC[O:1][CH:3](O)[CH3:2] (addition): broken O1–H4; formed O1–C3, H4–C2; Ea = 205 kJ/mol, ΔE -89 kJ/mol

C(=[CH2:3])[OH:4].C[C:1](OC(=O)CCO)=[O:2] → C[CH:1](OC(=O)CCO)[O:2][CH2:3]C=[O:4] (addition): broken O4–H5; formed C1–H5, O2–C3; Ea = 240 kJ/mol, ΔE -15 kJ/mol

CC(Cl)[PH:4]C=[CH2:3].CNSN[CH:2]=[CH2:1] → CNSN[C@H:2]([CH3:1])[CH2:3]/C=[P:4]/[C@@H](C)Cl (addition): broken P4–H5; formed C1–H5, C2–C3; Ea = 128 kJ/mol, ΔE -92 kJ/mol

CC(Cl)P[CH:4]=[CH2:3].CNS[NH:2]C=[CH2:1] → CNS/[N:2]=C/[CH2:1][C@H:4](P[C@@H](C)Cl)[CH3:3] (addition): broken N2–H5; formed C1–C4, H5–C3; Ea = 137 kJ/mol, ΔE -113 kJ/mol

CC(Cl)P[CH:4]=[CH2:3].CNSN[CH:2]=[CH2:1] → CNSN[C@@H:2]([CH3:1])[CH2:3][C:4]#[PH][C@H](C)Cl (addition): broken C4–H5; formed C1–H5, C2–C3; Ea = 273 kJ/mol, ΔE 136 kJ/mol

C=C[PH:3]C(C)Cl.CNSN[CH:2]=[CH2:1] → C=C[P:3](C(C)Cl)[CH2:1][CH2:2]NSNC (addition): broken P3–H4; formed C1–P3, C2–H4; Ea = 316 kJ/mol, ΔE -95 kJ/mol

C1=[CH:3]CON[S:4]1.C1C2NO[CH:1]=[C:2]12 → [CH-]1[CH:3]2CON[S+:4]1[C:2]13CC1NO[CH:1]32 (cycloaddition): formed C1–C3, C2–S4; Ea = 63 kJ/mol, ΔE -100 kJ/mol

C1=[CH:3]SNO[CH2:4]1.C1C2NO[CH:1]=[C:2]12 → C1=[CH:4]ONS[C@H:3]1[C@H:1]1ON[C@@H]2C[C@@H:2]21 (addition): broken C4–H5; formed C1–C3, C2–H5; Ea = 80 kJ/mol, ΔE -269 kJ/mol